Loss of ethylene, calculated (electronic energies, gas phase; products apart; closed-shell steps only)

(barrier, reaction energy; kcal/mol)
CCC(=O)P(CC)OC → C=C.CC/C(O)=P\OC: 56.4 ± 0.6, +40.3 ± 0.6
CC/C=C(\O)SCCC → C=C.CCC(C)C(O)=S: 100.0 ± 2.1, +10.1 ± 0.6
CCSC(=O)CNC → C=C.CNCC(=O)S: 75.8 ± 0.6, +27.0 ± 0.6
C=C(N)P(CO)NCC → C=C.C=C(N)P(N)CO: 75.3 ± 0.6, +19.7 ± 0.6
CCC1CCN=C=C1C → C=C.CC1=CCCN=C1: 53.1 ± 0.6, -11.4 ± 0.6
CCOC1=CC1F → C=C.OC1=CC1F: 66.5 ± 0.5, +19.2 ± 0.5